[R]C1=CCC1 with 1,3-butadiene ([4+2] cycloaddition): calculated barriers for 10 substituents R (electronic energies, gas phase; relative to separate molecules; lowest routes found; from a machine-learned potential)

R = fluoro: C=CC=C.FC1=CCC1 → F[C@@]12CC=CC[C@@H]1CC2

barrier, kcal/mol
C=CC=C.CC(=O)C1=CCC1 → CC(=O)[C@@]12CC=CC[C@@H]1CC2: 18.1 ± 0.4
C=CC=C.N#CC1=CCC1 → N#C[C@@]12CC=CC[C@@H]1CC2: 19.9 ± 0.7
C=CC=C.FCC1=CCC1 → FC[C@@]12CC=CC[C@@H]1CC2: 20.7 ± 0.7
C=CC=C.C[Si](C)(C)C1=CCC1 → C[Si](C)(C)[C@@]12CC=CC[C@@H]1CC2: 20.7 ± 0.9
C=CC=C.Clc1ccc(C2=CCC2)cc1 → Clc1ccc([C@@]23CC=CC[C@@H]2CC3)cc1: 20.9 ± 1.1
C1=CCC1.C=CC=C → C1=CC[C@H]2CC[C@H]2C1: 20.9 ± 0.3
C=CC=C.SC1=CCC1 → S[C@@]12CC=CC[C@@H]1CC2: 21.3 ± 0.6
C1=C(c2cccs2)CC1.C=CC=C → C1=CC[C@@]2(c3cccs3)CC[C@H]2C1: 22.0 ± 0.9
C=CC=C.FC1=CCC1 → F[C@@]12CC=CC[C@@H]1CC2: 22.5 ± 0.7
C=CC=C.C=CCC1=CCC1 → C=CC[C@@]12CC=CC[C@@H]1CC2: 22.9 ± 0.5